Calculated reactions (gas phase, no zero-point energy; relative to separate molecules; closed-shell steps only; ±0.6 kcal/mol)

From O=C(O)[SiH2]CC(F)(F)F

| product | barrier (kcal/mol) | kind |
|---|---|---|
| O[SiH2]CC(F)(F)F.[C-]#[O+] | 34 | loss of carbon monoxide |
| C=C(F)F.O=C(O)[SiH2]F | 43 |  |
| OC(O)=[SiH]CC(F)(F)F | 63 | [1,3] hydrogen shift |
| O=C1O[SiH]1CC(F)(F)F.[H][H] | 69 | loss of hydrogen |
| F.O=C(O)[SiH2]C=C(F)F | 71 | loss of hydrogen fluoride |
| O.O=C=[SiH]CC(F)(F)F | 71 | loss of water |

From CC(=O)N[SiH2]C[Si](C)(C)C

| product | barrier (kcal/mol) | kind |
|---|---|---|
| CC(=N)O[SiH2]C[Si](C)(C)C | 18 | [1,3] shift of a group |
| C/C(O)=N\[SiH2]C[Si](C)(C)C | 45 | [1,3] hydrogen shift |
| C=C=O.C[Si](C)(C)C[SiH2]N | 79 | loss of ketene |
| C.C[Si](C)(C)C[SiH2]N=C=O | 86 | loss of methane |
| C=[Si](C)C.C[SiH2]NC(C)=O | 94 |  |

From C#C/N=C(\C#C)OC

| product | barrier (kcal/mol) | kind |
|---|---|---|
| COC1=C=CC=C=N1 | 22 | ring closure (ring of 6) |
| C#CN=C=C=C.C=O | 64 | loss of formaldehyde |

From N=CC[C@@H]1O[C@@H](N)C1=O

| product | barrier (kcal/mol) | kind |
|---|---|---|
| N=CCC(O)C(=O)C=N | 35 |  |
| N[C@@H]1O[C@H]2CC=N[C@@]12O | 37 |  |
| N=CCC=O.[C-]#[O+].[CH]N | 59 |  |
| N=C/C=C/C(=O)C(N)O | 62 |  |
| N=CC[C@@H]1O[C@H]2N[C@@]12O | 72 |  |

From CC#C[SiH2]CCCO

| product | barrier (kcal/mol) | kind |
|---|---|---|
| CC#C[SiH2]OCCC | 61 |  |
| C=CC[SiH2]C#CC.O | 72 | loss of water |
| CC#C[SiH](O)CCC | 74 |  |
| C1CC1.CC#C[SiH2]O | 86 |  |
| C/C(O)=C1/CCC[SiH2]1 | 86 |  |
| C=O.CC#C[SiH2]CC | 93 | loss of formaldehyde |
| C=C=C=[SiH2].CCCO | 95 |  |

From CC(=O)C[SiH2]CC(C)C

| product | barrier (kcal/mol) | kind |
|---|---|---|
| C/C(O)=C/[SiH2]CC(C)C | 62 | [1,3] hydrogen shift |
| C=C(O)C[SiH2]CC(C)C | 70 | [1,3] hydrogen shift |
| C.CC(C)C[SiH2]C=C=O | 89 | loss of methane |
| C=C=O.C[SiH2]CC(C)C | 91 | loss of ketene |
| C[SiH2]CC(C)CC(C)=O | 92 |  |

From NC(=O)C[SiH2]C1CC1

| product | barrier (kcal/mol) | kind |
|---|---|---|
| C=C(N)O[SiH2]C1CC1 | 27 | [1,3] shift of a group |
| N.O=C=C[SiH2]C1CC1 | 72 | loss of ammonia |
| C[SiH2]C1CC1.N=C=O | 82 | loss of isocyanic acid |
| C=[SiH]C1CC1.NC=O | 86 |  |
| NC1CCC(=O)C[SiH2]1 | 95 |  |

From C=CC(=C)OCl.O=C(F)C(=O)C1=NOS1

| product | barrier (kcal/mol) | kind |
|---|---|---|
| O=C(F)C1(C2=NOS2)CC(OCl)=CCO1 | 16 | [4+2] cycloaddition |
| O=C(C1=NOS1)C1(F)CC(OCl)=CCO1 | 18 | [4+2] cycloaddition |
| O=C(F)C1(C2=NOS2)CC=C(OCl)CO1 | 21 | [4+2] cycloaddition |
| O=C(C1=NOS1)C1(F)CC=C(OCl)CO1 | 25 | [4+2] cycloaddition |
| C=C=C(CC(O)(F)C(=O)C1=NOS1)OCl | 33 | addition |